Calculated reactions (gas phase, electronic energies; relative to separate molecules; closed-shell steps only)

From NC1=CC1CC(=O)O

| product | barrier (kcal/mol) | kind |
|---|---|---|
| N=C1CC1CC(=O)O | 30.5 ± 0.6 |  |
| C=C(O)OC1C=C1N | 51.0 ± 0.6 | [3,3] sigmatropic shift |
| N=C1[C@@H]2[C@H]1CC2(O)O | 54.1 ± 0.6 |  |
| C=C(O)OC1(N)C=C1 | 55.6 ± 0.6 | [3,3] sigmatropic shift |
| N=C1CC1C=C(O)O | 61.4 ± 0.6 |  |

---

From CC#CP1CCCCC1=O

| product | barrier (kcal/mol) | kind |
|---|---|---|
| C=CCCC(=O)P=C=CC | 58.0 ± 0.7 |  |
| CC1=C=PC2(CCCC2)O1 | 58.3 ± 0.7 |  |
| CC=C=PCCCC=C=O | 67.3 ± 0.8 |  |
| C=CCC/C(O)=P/C#CC | 68.9 ± 0.7 |  |
| C=C=C=PCCCCC=O | 78.5 ± 0.7 |  |
| C[C@@H]1C#P2CC[C@H]1CC2=O | 88.4 ± 0.7 |  |
| C=C=C=PC(=O)CCCC | 91.8 ± 0.7 |  |

---

From C[C@@]12C=C(N)[C@@H]1SS2

| product | barrier (kcal/mol) | kind |
|---|---|---|
| CC1=CC(=[NH2+])C1S[S-] | 20.3 ± 0.6 | ring opening |
| CC1(C=C=N)CSS1 | 93.2 ± 0.6 |  |

---

From CCC/N=C(\C)C(C)C

| product | barrier (kcal/mol) | kind |
|---|---|---|
| C=C.C=NC(C)C(C)C | 62.3 ± 0.6 | loss of ethylene |
| C=NC(=C)C(C)C.CC | 80.8 ± 0.6 | loss of ethane |

---

From FC(F)(F)OC1=CC1OC(F)(F)F

| product | barrier (kcal/mol) | kind |
|---|---|---|
| FC(F)(F)OC1(OC(F)(F)F)C=C1 | 38.0 ± 0.9 | [1,3] shift of a group |
| FC(F)(F)OC1(F)C=C1.O=C(F)F | 39.6 ± 0.9 |  |
| FC(F)(F)O[C]/C=C\OC(F)(F)F | 44.6 ± 0.9 | ring opening |
| C#CC(F)OC(F)(F)F.O=C(F)F | 60.7 ± 0.9 |  |

---

From CC#C/C(O)=C/CS

| product | barrier (kcal/mol) | kind |
|---|---|---|
| C=CC(=O)C#CC.S | 33.4 ± 0.6 | loss of hydrogen sulfide |
| CC#CC(=O)CCS | 42.0 ± 0.6 |  |
| CC=C=C(O)C1CS1 | 54.0 ± 0.6 |  |
| C=CC(O)=C=C(C)S | 63.1 ± 0.6 | [1,5] shift of a group |
| C=C=C=C(O)CCS | 67.1 ± 0.6 | [1,5] hydrogen shift |

---

From C=C(F)OC(C)N

| product | barrier (kcal/mol) | kind |
|---|---|---|
| CC(=O)F.CC=N | 22.5 ± 0.5 |  |
| C=CN.CC(=O)F | 29.3 ± 0.5 |  |
| C=C(O)F.CC=N | 35.7 ± 0.5 |  |

---

From C=C1CPC1C.NC(F)OCF

| product | barrier (kcal/mol) | kind |
|---|---|---|
| C[C@@H]1PC[C@]1(C)N[C@@H](F)OCF | 58.6 ± 0.8 | addition |
| C[C@@H]1PC[C@@]1(C)N[C@@H](F)OCF | 65.6 ± 0.8 | addition |
| C[C@@H]1PC[C@@H]1CN[C@@H](F)OCF | 69.7 ± 0.9 | addition |

---

From C=CCN(COC)NCN

| product | barrier (kcal/mol) | kind |
|---|---|---|
| C=CCN(COC)[N-]C[NH3+] | 58.2 ± 0.7 | [1,3] hydrogen shift |
| C=CCN(COC)N=C.N | 59.2 ± 0.7 | loss of ammonia |
| C.C=CCN(C=O)NCN | 90.5 ± 2.1 | loss of methane |

---

From CCC#CCC.N#CC1CN1

| product | barrier (kcal/mol) | kind |
|---|---|---|
| CC/C=C(\CC)N=C=C1CN1 | 49.6 ± 0.8 | addition |
| CCC#CCCC(=N)C1CN1 | 92.8 ± 0.8 | addition |

---

From C=C(Br)C1=CC=C=C1OC

| product | barrier (kcal/mol) | kind |
|---|---|---|
| C=[O+][c-]1cccc1C(=C)Br | 17.0 ± 2.1 | [1,4] hydrogen shift |
| C=C(Br)C1=C(OC)C#CC1 | 58.2 ± 2.1 | [1,5] hydrogen shift |

---

From C[SiH]1C2=[N+]1[CH-]O2

| product | barrier (kcal/mol) | kind |
|---|---|---|
| C[SiH]1[C]N1C=O | 9.9 ± 0.5 | ring opening |